Substituent effects on [R]CCBr with isoprene (addition), computed (gas phase, no zero-point energy; relative to separate molecules; closed-shell steps only; lowest routes found; from a machine-learned potential)

R = methoxy: C=CC(=C)C.COCCBr → COCC(Br)CC=C(C)C

barrier, kJ/mol
C=CC(=C)C.NCCCBr → CC(C)=CCC(Br)CCN: 229 ± 9
C=CC(=C)C.ClCCBr → CC(C)=CCC(Br)CCl: 225 ± 3
C=CC(=C)C.COCCBr → COCC(Br)CC=C(C)C: 233 ± 9
C=CC(=C)C.CCBr → CC(C)=CCC(C)Br: 226 ± 9
C=CC(=C)C.CCCBr → CCC(Br)CC=C(C)C: 222 ± 9